Calculated reactions, lowest barriers found (electronic energies, gas phase; relative to separate molecules; products apart, ions in contact; closed-shell steps only)

{
 "reactant": "ClC1=CCCCS1",
 "reactions_kj_mol": [
  {
   "product": "C=C.C=CC(=S)Cl",
   "barrier": 219,
   "reaction_energy": 168,
   "error": 2,
   "type": "retro-[4+2] cycloaddition"
  },
  {
   "product": "S=C(Cl)C1CCC1",
   "barrier": 301,
   "reaction_energy": 76,
   "error": 9,
   "type": "[1,3] shift of a group"
  },
  {
   "product": "C=CCCC(=S)Cl",
   "barrier": 308,
   "reaction_energy": 68,
   "error": 2
  },
  {
   "product": "ClSC1=CCCC1",
   "barrier": 327,
   "reaction_energy": 20,
   "error": 2
  },
  {
   "product": "Cl/C=C1/CCCS1",
   "barrier": 415,
   "reaction_energy": -5,
   "error": 2
  }
 ]
}


{
 "reactant": "N=C(F)C1CC12CCC2",
 "reactions_kj_mol": [
  {
   "product": "F.N#CC1CC12CCC2",
   "barrier": 204,
   "reaction_energy": 16,
   "error": 3,
   "type": "loss of hydrogen fluoride"
  },
  {
   "product": "F.N=C=C1CC12CCC2",
   "barrier": 271,
   "reaction_energy": 170,
   "error": 3,
   "type": "loss of hydrogen fluoride"
  },
  {
   "product": "C=C.C=C1CC1C(=N)F",
   "barrier": 297,
   "reaction_energy": 139,
   "error": 9,
   "type": "retro-[2+2] cycloaddition"
  },
  {
   "product": "CC=C1CCC1.N#CF",
   "barrier": 324,
   "reaction_energy": 133,
   "error": 3
  },
  {
   "product": "N/C(F)=C\\C=C1CCC1",
   "barrier": 333,
   "reaction_energy": 3,
   "error": 9
  },
  {
   "product": "FC1=NC1CC1CCC1",
   "barrier": 375,
   "reaction_energy": 123,
   "error": 3
  }
 ]
}


{
 "reactant": "C=NC[SiH2]N.CCOCPN",
 "reactions_kj_mol": [
  {
   "product": "CCOCPNCNC[SiH2]N",
   "barrier": 190,
   "reaction_energy": -46,
   "error": 3,
   "type": "addition"
  },
  {
   "product": "CCOCCN(C[SiH2]N)PN",
   "barrier": 237,
   "reaction_energy": -114,
   "error": 3
  },
  {
   "product": "C=NCPCOCC.N[SiH2]N",
   "barrier": 287,
   "reaction_energy": -45,
   "error": 4
  },
  {
   "product": "C=NC[SiH](N)OCPN.CC",
   "barrier": 289,
   "reaction_energy": -174,
   "error": 3
  }
 ]
}


{
 "reactant": "C=C=C(O)C(=C)C=C=O",
 "reactions_kj_mol": [
  {
   "product": "C=C1CC(C=C=O)=C1O",
   "barrier": 137,
   "reaction_energy": -45,
   "error": 2,
   "type": "ring closure (ring of 4)"
  },
  {
   "product": "C#C/C(O)=C(\\C)C=C=O",
   "barrier": 198,
   "reaction_energy": -17,
   "error": 2,
   "type": "[1,5] hydrogen shift"
  },
  {
   "product": "C=C1CC(=O)C(=C)C1=O",
   "barrier": 245,
   "reaction_energy": -191,
   "error": 2
  }
 ]
}


{
 "reactant": "CNC1OC=C(O)CO1",
 "reactions_kj_mol": [
  {
   "product": "C=C(O)C=O.CNC=O",
   "barrier": 106,
   "reaction_energy": -51,
   "error": 3,
   "type": "retro-[4+2] cycloaddition"
  },
  {
   "product": "C/N=C\\O/C=C(/O)CO",
   "barrier": 246,
   "reaction_energy": 51,
   "error": 3
  },
  {
   "product": "CNC1OCC(=O)CO1",
   "barrier": 264,
   "reaction_energy": -37,
   "error": 3,
   "type": "[1,3] hydrogen shift"
  }
 ]
}


{
 "reactant": "CC(C)=C(F)SCC(C)C",
 "reactions_kj_mol": [
  {
   "product": "C=C(C)C(F)=S.CC(C)C",
   "barrier": 255,
   "reaction_energy": 58,
   "error": 9
  },
  {
   "product": "CC(C)=CF.CC(C)C=S",
   "barrier": 330,
   "reaction_energy": 99,
   "error": 9
  },
  {
   "product": "CC(C)=C=S.CC(C)CF",
   "barrier": 332,
   "reaction_energy": 103,
   "error": 3
  },
  {
   "product": "C=CC.CSC(F)=C(C)C",
   "barrier": 377,
   "reaction_energy": 109,
   "error": 9,
   "type": "loss of propene"
  },
  {
   "product": "CC(C)C1(F)SCC1(C)C",
   "barrier": 403,
   "reaction_energy": -30,
   "error": 3
  },
  {
   "product": "C=CC.CC(C)(C)C(F)=S",
   "barrier": 408,
   "reaction_energy": 71,
   "error": 9,
   "type": "loss of propene"
  },
  {
   "product": "C[C@H]1CS[C@H](F)C(C)(C)C1",
   "barrier": 442,
   "reaction_energy": -70,
   "error": 3
  }
 ]
}


{
 "reactant": "CCCC(N[SiH3])C(C)C",
 "reactions_kj_mol": [
  {
   "product": "CCC[C@H]1N[SiH2]C[C@@H]1C.[H][H]",
   "barrier": 303,
   "reaction_energy": 45,
   "error": 3,
   "type": "loss of hydrogen"
  },
  {
   "product": "CCCC=C(C)C.N[SiH3]",
   "barrier": 335,
   "reaction_energy": 58,
   "error": 3
  },
  {
   "product": "CCCC(=N)C(C)C.[SiH4]",
   "barrier": 339,
   "reaction_energy": 139,
   "error": 3
  },
  {
   "product": "CC(C)/C=[NH+]\\[SiH2-].CCC",
   "barrier": 371,
   "reaction_energy": 203,
   "error": 3
  },
  {
   "product": "CCC.CCC/C=N/[SiH3]",
   "barrier": 405,
   "reaction_energy": 85,
   "error": 3
  },
  {
   "product": "CC/C=C\\N[SiH3].CCC",
   "barrier": 476,
   "reaction_energy": 81,
   "error": 3
  }
 ]
}


{
 "reactant": "CCC[C@H](C)C[C@@H](N)Cl",
 "reactions_kj_mol": [
  {
   "product": "CCCC(C)CC=N.Cl",
   "barrier": 120,
   "reaction_energy": 80,
   "error": 3,
   "type": "loss of hydrogen chloride"
  }
 ]
}


{
 "reactant": "C#CC(=C)C(=O)OCO",
 "reactions_kj_mol": [
  {
   "product": "C#CC(=C)C(=O)O.C=O",
   "barrier": 100,
   "reaction_energy": 71,
   "error": 2,
   "type": "loss of formaldehyde"
  },
  {
   "product": "C#CC(C)=C=O.O=CO",
   "barrier": 257,
   "reaction_energy": 56,
   "error": 2,
   "type": "loss of formic acid"
  },
  {
   "product": "C#CC1COCOC1=O",
   "barrier": 278,
   "reaction_energy": 5,
   "error": 2
  },
  {
   "product": "C=C1C(=C)C(O)OC1=O",
   "barrier": 349,
   "reaction_energy": -130,
   "error": 9
  },
  {
   "product": "OCOC1=C2CC2=CO1",
   "barrier": 357,
   "reaction_energy": 234,
   "error": 2
  }
 ]
}


{
 "reactant": "C=NN(SC)C(C)C",
 "reactions_kj_mol": [
  {
   "product": "C/N=N/C(C)C.C=S",
   "barrier": 179,
   "reaction_energy": 70,
   "error": 3
  },
  {
   "product": "C/N=N\\SC.C=CC",
   "barrier": 249,
   "reaction_energy": 82,
   "error": 3,
   "type": "loss of propene"
  },
  {
   "product": "C=NNC(C)C.C=S",
   "barrier": 265,
   "reaction_energy": 81,
   "error": 2
  },
  {
   "product": "C=CC.C=NNSC",
   "barrier": 324,
   "reaction_energy": 93,
   "error": 2,
   "type": "loss of propene"
  }
 ]
}


{
 "reactant": "CC1=CC(C#N)O1",
 "reactions_kj_mol": [
  {
   "product": "CC(=O)/C=C/C#N",
   "barrier": 107,
   "reaction_energy": -121,
   "error": 2,
   "type": "ring opening"
  },
  {
   "product": "C=C1C=CO1.[C-]#[NH+]",
   "barrier": 305,
   "reaction_energy": 194,
   "error": 2
  },
  {
   "product": "C#CC.N#CC=O",
   "barrier": 309,
   "reaction_energy": 98,
   "error": 2,
   "type": "retro-[2+2] cycloaddition"
  },
  {
   "product": "C#N.C=C1C=CO1",
   "barrier": 340,
   "reaction_energy": 130,
   "error": 2,
   "type": "loss of hydrogen cyanide"
  }
 ]
}


{
 "reactant": "CC/C=C/[N+](=O)OC(C)(C)C",
 "reactions_kj_mol": [
  {
   "product": "CC/C=C/N=O.C[O+]=C(C)C",
   "barrier": 234,
   "reaction_energy": -41,
   "error": 3
  },
  {
   "product": "CC/C=C/OC(C)(C)C.N#[O+]",
   "barrier": 260,
   "reaction_energy": 24,
   "error": 3
  }
 ]
}